Isomers by computed energy, kJ/mol (electronic energies, gas phase; best shapes found; machine-learned potential, ±3 kJ/mol)

CC/C(C)=N/C=N/NC < CC/C(C)=N\C=N\NC < CCC1(C)N=CN1NC < CC[C@@]1(C)N[C@@H]2N(C)N21
0, 1, 55, 95